Lowest calculated barriers found (electronic energies, gas phase; relative to the pair in contact; products in contact; closed-shell steps only; from a machine-learned potential, ±3 kJ/mol)

reaction, barrier, reaction energy (kJ/mol)
C[Si](C)(Cl)Cc1ccncc1.[Cl-] -> C[Si](C)(Cl)CC1=CC(=N)C=C1.[Cl-] | 517 | 144
C[Si](C)(Cl)CC=O.[CH2-]C#N -> CC#N.C[Si](C)(Cl)/C=C\[O-] | 18 | -99
C[Si](C)(Cl)CC=O.[CH2-]C#N -> CC#N.C[Si](C)(Cl)C[C-]=O | 83 | 50
C[Si](C)(Cl)CC=O.[CH2-]C#N -> C#C[N-]C(O)C[Si](C)(C)Cl | 162 | 86